Lowest calculated barriers found (gas phase, electronic energies; reactants and products apart; closed-shell steps only; ±0.8 kcal/mol)

# C/N=C/C(N)N.O=C1NCN1O

| product | barrier (kcal/mol) | reaction energy (kcal/mol) |
|---|---|---|
| C/N=C/C(N)N.OC1=NCN1O | 17.3 | 18.1 |
| C=N[C@@H](C(N)N)[C@]1(O)NCN1O | 53.7 | -0.3 |

* * *

# C#CCN[C@@](C)(N)[C@@H](C)CO

| product | barrier (kcal/mol) | reaction energy (kcal/mol) |
|---|---|---|
| C#CC/N=C(\C)C(C)CO.N | 54.5 | 8.2 |

* * *

# C=C(O)C(C)=N.OC(S)NS

| product | barrier (kcal/mol) | reaction energy (kcal/mol) |
|---|---|---|
| CC(=N)[C@@](C)(O)O[C@@H](S)NS | 47.8 | -13.7 |

* * *

# FC(=S)C1=NCCCC1

| product | barrier (kcal/mol) | reaction energy (kcal/mol) |
|---|---|---|
| F/C(S)=C1\CCCC=N1 | 59.8 | 1.6 |
| F/C(S)=C1/CCCC=N1 | 68.3 | 5.0 |
| F.S=C=C1CCCC=N1 | 79.8 | 17.9 |
| C=CCC(N=C)C(F)=S | 84.8 | 25.2 |